Loss of ketene, calculated barrier and reaction energy (gas phase, no zero-point energy; products apart; closed-shell steps only; from a machine-learned potential)

barrier, reaction energy in kcal/mol
- C=C(O)C(Br)C=N → C=C=O.N/C=C/Br: 31.4 ± 0.5, +21.2 ± 0.5
- CC(=O)[C@@H]1CC[C@H](B(O)O)C1 → C=C=O.OB(O)C1CCCC1: 97.4 ± 0.8, +35.8 ± 0.8
- CC(=O)CC1CCCC1 → C=C=O.CC1CCCC1: 91.6 ± 0.4, +28.2 ± 0.4
- C=NC(S)C(C)=O → C/N=C/S.C=C=O: 69.5 ± 0.6, +22.7 ± 0.5
- CC(=O)OC1CCCC1 → C=C=O.OC1CCCC1: 77.0 ± 0.4, +41.0 ± 0.4
- [BH3-]O/C(C)=[NH+]\CC(C)=O → C=C=O.[BH3-]O/C(C)=[NH+]\C: 92.8 ± 0.6, +30.5 ± 0.6